Partners for C=C(C)/C=C/N(C)C: lowest calculated barriers found (gas phase, electronic energies; relative to separate molecules; closed-shell steps only; ±0.03 eV)

barrier and reaction energy in eV
ozone → CN(C)/C=C/C1(C)COOO1   0.01   -2.30
hydrogen bromide → C=C(C)CC(Br)N(C)C   0.15   -0.77
methanethiol → C=C(C)CC(SC)N(C)C   1.27   -0.61
formic acid → CC(C)=CC(C(=O)O)N(C)C   1.67   -0.80
ammonia → C=C(C)CC(N)N(C)C   2.49   -0.31